Lowest calculated barriers found (gas phase, no zero-point energy; products apart; closed-shell steps only; ±0.8 kcal/mol)

# COC(=O)CSC(C)=O
* COC1=CSC(C)(O)O1, barrier 52.4 kcal/mol, energy change +28.6 kcal/mol
* C=C1OC(O)(OC)CS1, barrier 55.6 kcal/mol, energy change +25.5 kcal/mol
* COC(=O)COC(C)=S, barrier 63.8 kcal/mol, energy change +13.1 kcal/mol  ([1,3] shift of a group)
* C=C=O.COC(=O)CS, barrier 67.3 kcal/mol, energy change +35.0 kcal/mol  (loss of ketene)
* C=C(O)SCC(=O)OC, barrier 71.3 kcal/mol, energy change +16.8 kcal/mol  ([1,3] hydrogen shift)
* CC(=O)SC=C=O.CO, barrier 72.6 kcal/mol, energy change +44.1 kcal/mol  (loss of methanol)
* CC=O.COC(=O)C=S, barrier 120.4 kcal/mol, energy change +39.3 kcal/mol  (loss of acetaldehyde)

# CN(C)CC(=O)SCO
* C=O.CN(C)CC(O)=S, barrier 24.8 kcal/mol, energy change +21.4 kcal/mol  (loss of formaldehyde)
* C=S.CN(C)CC(=O)O, barrier 54.7 kcal/mol, energy change +12.5 kcal/mol
* CN(C)CC1(O)OCS1, barrier 61.2 kcal/mol, energy change +16.2 kcal/mol
* CN(C)C=C=O.OCS, barrier 64.0 kcal/mol, energy change +40.2 kcal/mol
* CN(C)/C=C(\O)SCO, barrier 75.1 kcal/mol, energy change +14.7 kcal/mol  ([1,3] hydrogen shift)

# CN(C)CSC(=O)CS(C)(=O)=O
* CN(C)CSC(=O)C=S(C)(=O)O, barrier 55.5 kcal/mol, energy change +32.6 kcal/mol  ([1,3] hydrogen shift)
* C=S(=O)(O)CC(=O)SCN(C)C, barrier 68.5 kcal/mol, energy change +48.2 kcal/mol  ([1,3] hydrogen shift)
* CN(C)CS/C(O)=C/S(C)(=O)=O, barrier 69.0 kcal/mol, energy change +11.3 kcal/mol  ([1,3] hydrogen shift)
* CN(C)CS.CS(=O)(=O)C=C=O, barrier 69.1 kcal/mol, energy change +35.2 kcal/mol
* C=S1(=O)CC(O)(SCN(C)C)O1, barrier 75.5 kcal/mol, energy change +71.7 kcal/mol
* CN1CSC(O)(CS(C)(=O)=O)C1, barrier 97.9 kcal/mol, energy change +0.6 kcal/mol

# COP(=O)(OC)OCOc1ccccc1
* COP1(O)(OC)OC1Oc1ccccc1, barrier 71.9 kcal/mol, energy change +48.3 kcal/mol

# COC(=O)COP(=O)(OC)OC
* CO/C(O)=C/OP(=O)(OC)OC, barrier 53.0 kcal/mol, energy change +23.6 kcal/mol
* COC(=O)C1OP1(O)(OC)OC, barrier 54.0 kcal/mol, energy change +46.1 kcal/mol
* COC(=O)COP1(O)(OC)CO1, barrier 69.4 kcal/mol, energy change +52.4 kcal/mol
* COP1(OC)(OC)OCC(=O)O1, barrier 78.8 kcal/mol, energy change +15.1 kcal/mol
* CO.COP(=O)(OC)OC=C=O, barrier 80.9 kcal/mol, energy change +52.5 kcal/mol  (loss of methanol)
* C=O.COP(=O)(OC)OC[C]O, barrier 110.0 kcal/mol, energy change +84.1 kcal/mol  (loss of formaldehyde)
* COC(=O)C=O.CO[PH](=O)OC, barrier 111.9 kcal/mol, energy change +46.3 kcal/mol

# COP(=O)(OC)OC[Si](C)(C)C
* COP1(O)(OC)OC1[Si](C)(C)C, barrier 63.2 kcal/mol, energy change +44.4 kcal/mol
* COP1(O)(OC[Si](C)(C)C)CO1, barrier 67.0 kcal/mol, energy change +49.1 kcal/mol
* COP1(O)(OC)C[Si](C)(C)CO1, barrier 69.8 kcal/mol, energy change +35.9 kcal/mol
* CO[PH](=O)OC.C[Si](C)(C)C=O, barrier 98.0 kcal/mol, energy change +46.2 kcal/mol

# COP(=O)(OC)OCC(F)F
* C=C(F)F.COP(=O)(O)OC, barrier 63.1 kcal/mol, energy change +17.1 kcal/mol
* COP1(O)(OC)OCC1(F)F, barrier 66.6 kcal/mol, energy change +37.9 kcal/mol
* COP(=O)(OC)O/C=C\F.F, barrier 74.0 kcal/mol, energy change +23.4 kcal/mol  (loss of hydrogen fluoride)
* COP(=O)(OC)O/C=C/F.F, barrier 74.5 kcal/mol, energy change +24.7 kcal/mol  (loss of hydrogen fluoride)
* COP(=O)(OC)OC(F)CF, barrier 82.4 kcal/mol, energy change +2.8 kcal/mol
* COP1(F)(OC)OCC(F)O1, barrier 84.5 kcal/mol, energy change +6.0 kcal/mol

# COCCOP(=O)(OC)OC
* C=COC.COP(=O)(O)OC, barrier 67.2 kcal/mol, energy change +10.3 kcal/mol
* COCCOP1(O)(OC)CO1, barrier 70.6 kcal/mol, energy change +50.2 kcal/mol
* C=COP(=O)(OC)OC.CO, barrier 76.2 kcal/mol, energy change +16.9 kcal/mol  (loss of methanol)
* COP1(OC)(OC)OCCO1, barrier 95.4 kcal/mol, energy change +15.7 kcal/mol
* COCC=O.CO[PH](=O)OC, barrier 107.3 kcal/mol, energy change +43.1 kcal/mol